Isomers, calculated energies in kcal/mol (gas phase, no zero-point energy; best shapes found)

OC1=NCCO1 < C=NC(=O)OC < C=NC(=O)CO < C/N=C(/O)C=O < C=NC1(O)CO1
0.0, 8.2 ± 0.4, 13.7 ± 0.4, 14.0 ± 0.4, 37.2 ± 0.4

---

C/C=C(\O)C(C)=S < C=C/C(O)=C(\C)S < C=C(S)/C(O)=C/C < CC1CC(S)=C1O < C/C=C(\[O-])C(C)=[SH+]
0.0, 8.3 ± 0.5, 11.4 ± 0.5, 15.8 ± 0.5, 39.8 ± 2.1

---

CC(=O)N=C=S < CC(=O)SC#N < C=C(O)SC#N < CC(=S)OC#N
0.0, 7.1 ± 0.4, 25.8 ± 0.4, 29.1 ± 0.4

---

CN(Cc1ccc(F)cc1)[N+](=O)[O-] < C/N=[N+](\[O-])OCc1ccc(F)cc1 < CO/[N+]([O-])=N/Cc1ccc(F)cc1 < C=C1C=CC(F)=CC1O/[N+]([O-])=N/C
0.0, 11.3 ± 0.9, 12.6 ± 0.9, 40.7 ± 0.9